Calculated reactions, lowest barriers found (gas phase, electronic energies; relative to separate molecules)

reactant: CCC/C(O)=C1\NO1
product: CCCC(=O)C(=N)O
barrier: 9.3 ± 2.1 kcal/mol
reaction energy: -83.5 ± 0.6 kcal/mol

reactant: CCC/C(O)=C1\NO1
product: CCCC1(O)NC1=O
barrier: 11.8 ± 2.1 kcal/mol
reaction energy: -51.3 ± 0.6 kcal/mol

---

reactant: C=COC.C[Si](C)(C)c1ccco1
product: CO[C@@H]1C[C@@H]2C=C[C@@]1([Si](C)(C)C)O2
barrier: 27.9 ± 0.9 kcal/mol
reaction energy: -5.1 ± 0.9 kcal/mol

reactant: C=COC.C[Si](C)(C)c1ccco1
product: CO[C@@H]1C[C@]2([Si](C)(C)C)C=C[C@H]1O2
barrier: 29.2 ± 0.9 kcal/mol
reaction energy: -4.7 ± 0.9 kcal/mol